Computed reactions and their energies (gas phase, electronic energies; products apart; ±3 kJ/mol)

Start: c1ccc(C2CN2)cc1

| product | reaction energy (kJ/mol) | kind |
|---|---|---|
| C=[NH+][CH-]c1ccccc1 | +70 | ring opening |
| N=CCc1ccccc1 | -65 |  |
| N/C=C/c1ccccc1 | -70 |  |
| C/N=C/c1ccccc1 | -59 |  |
| C=NCc1ccccc1 | -28 |  |
| N=C/C=C1/C=CC=CC1 | +45 |  |
| C1=CC2C=CC1=CCN2 | +254 | [1,5] shift of a group |
| C1=CC(=C2CN2)C=CC1 | +151 | [1,5] hydrogen shift |
| C1=NC1.c1ccccc1 | +144 |  |